Computed reactions, easiest found (electronic energies, gas phase; reactants and products apart; closed-shell steps only; from a machine-learned potential)

reactant: C/C=C1/C[C@@](C)(Cl)[C@H](CC)O1
product: C/C=C1/C=C(C)C(CC)O1.Cl
reaction energy: 13.2 ± 0.8 kcal/mol
barrier: 52.0 ± 0.8 kcal/mol

reactant: C/C=C1/C[C@@](C)(Cl)[C@H](CC)O1
product: C=C1C/C(=C/C)OC1CC.Cl
reaction energy: 22.7 ± 0.8 kcal/mol
barrier: 54.4 ± 0.8 kcal/mol

reactant: C/C=C1/C[C@@](C)(Cl)[C@H](CC)O1
product: CCC1=C(C)CC(Cl)(CC)O1
reaction energy: -3.9 ± 0.8 kcal/mol
barrier: 82.1 ± 0.8 kcal/mol

reactant: C/C=C1/C[C@@](C)(Cl)[C@H](CC)O1
product: C[C@@H]1CC[C@@H]2O[C@@H]1C[C@@]2(C)Cl
reaction energy: 62.7 ± 0.8 kcal/mol
barrier: 130.4 ± 0.8 kcal/mol

reactant: C[C@@H]1N=N[C@@H]1C#N
product: C/C=C\C#N.N#N
reaction energy: -62.6 ± 0.5 kcal/mol
barrier: 25.4 ± 2.1 kcal/mol

reactant: C[C@@H]1N=N[C@@H]1C#N
product: C/C=N/N=C\C#N
reaction energy: -12.0 ± 0.5 kcal/mol
barrier: 33.0 ± 0.5 kcal/mol

reactant: C[C@@H]1N=N[C@@H]1C#N
product: C/C=N\N=C\C#N
reaction energy: -10.8 ± 0.5 kcal/mol
barrier: 36.4 ± 0.5 kcal/mol

reactant: C=C(C)B(N)S.CNB(C)C=O
product: CNB(C)CC(C)(C=O)B(N)S
reaction energy: -27.1 ± 0.8 kcal/mol
barrier: 39.9 ± 0.9 kcal/mol

reactant: C=C(C)B(N)S.CNB(C)C=O
product: CNB(C=O)CC(C)(C)B(N)S
reaction energy: -18.5 ± 0.8 kcal/mol
barrier: 44.7 ± 0.8 kcal/mol

reactant: C=C(C)B(N)S.CNB(C)C=O
product: CB(C=O)N(C)CC(C)B(N)S
reaction energy: -12.5 ± 0.8 kcal/mol
barrier: 60.5 ± 0.9 kcal/mol

reactant: C=C(C)B(N)S.CNB(C)C=O
product: CB(C=O)N(C)C(C)(C)B(N)S
reaction energy: -10.7 ± 0.8 kcal/mol
barrier: 64.6 ± 0.9 kcal/mol

reactant: C=C(C)B(N)S.CNB(C)C=O
product: C=C(C)B(S)NOCB(C)NC
reaction energy: 28.4 ± 0.8 kcal/mol
barrier: 112.1 ± 0.9 kcal/mol

reactant: O=C1NOC/C(=N\S)O1
product: C=C(N=[SH+])OC(=O)N[O-]
reaction energy: 42.6 ± 2.1 kcal/mol
barrier: 49.7 ± 2.1 kcal/mol

reactant: O=C1NOC/C(=N\S)O1
product: OC1=NOC/C(=N\S)O1
reaction energy: 10.1 ± 0.6 kcal/mol
barrier: 50.9 ± 0.6 kcal/mol

reactant: O=C1NOC/C(=N\S)O1
product: NC(=O)O/C(C=O)=N/S
reaction energy: -39.2 ± 0.6 kcal/mol
barrier: 64.5 ± 2.1 kcal/mol

reactant: O=C1NOC/C(=N\S)O1
product: O=C=NOCC(=O)NS
reaction energy: 5.5 ± 0.6 kcal/mol
barrier: 68.1 ± 0.6 kcal/mol

reactant: O=C1NOC/C(=N\S)O1
product: O=C=NOC/C(O)=N\S
reaction energy: 17.3 ± 0.6 kcal/mol
barrier: 70.8 ± 0.7 kcal/mol

reactant: C=CN[C@@H](C)[C@H](O)Cl
product: C=CNC(C)C=O.Cl
reaction energy: 15.1 ± 0.6 kcal/mol
barrier: 38.5 ± 0.6 kcal/mol

reactant: C=CN[C@@H](C)[C@H](O)Cl
product: C/C=N/[C@@H](C)[C@H](O)Cl
reaction energy: -4.2 ± 0.6 kcal/mol
barrier: 65.0 ± 0.6 kcal/mol

reactant: C=CN[C@@H](C)[C@H](O)Cl
product: C=CC(O)Cl.C=CN
reaction energy: 25.1 ± 0.6 kcal/mol
barrier: 79.0 ± 0.6 kcal/mol

reactant: C=CN[C@@H](C)[C@H](O)Cl
product: C=CNCC.O=CCl
reaction energy: 16.0 ± 0.6 kcal/mol
barrier: 99.5 ± 0.6 kcal/mol

reactant: FC#CN1OO1.O=C=C1CNO1
product: O=C1OC12CNO2.O=NC#CF
reaction energy: -101.2 ± 0.8 kcal/mol
barrier: 4.7 ± 0.9 kcal/mol

reactant: FC#CN1OO1.O=C=C1CNO1
product: O=C1OON=C=C(F)C12CNO2
reaction energy: -105.1 ± 0.8 kcal/mol
barrier: 10.6 ± 0.8 kcal/mol

reactant: CC(C)C(O)C=O
product: CC(C)[C@@H]1O[C@H]1O
reaction energy: 17.0 ± 0.3 kcal/mol
barrier: 59.0 ± 0.3 kcal/mol

reactant: CC(C)C(O)C=O
product: C=CC.O/C=C/O
reaction energy: 39.7 ± 0.3 kcal/mol
barrier: 63.9 ± 0.3 kcal/mol

reactant: CC(C)C(O)C=O
product: CC(C)C=O.[C-]#[O+].[H][H]
reaction energy: 27.7 ± 0.3 kcal/mol
barrier: 67.0 ± 0.4 kcal/mol

reactant: CC(C)C(O)C=O
product: CC(C)/C(O)=C\O
reaction energy: 11.4 ± 0.3 kcal/mol
barrier: 75.9 ± 0.3 kcal/mol

reactant: CC(C)C(O)C=O
product: CC(C)=CC=O.O
reaction energy: 9.9 ± 0.3 kcal/mol
barrier: 76.5 ± 0.3 kcal/mol

reactant: CC(C)C(O)C=O
product: C[C@@H]1C[C@H](O)[C@H]1O
reaction energy: 13.3 ± 0.3 kcal/mol
barrier: 90.1 ± 0.3 kcal/mol

reactant: CC(C)C(O)C=O
product: CC(C)C(=O)C=O.[H][H]
reaction energy: 27.0 ± 0.3 kcal/mol
barrier: 94.4 ± 0.3 kcal/mol

reactant: CC(C)C(O)C=O
product: CCC.O=CC=O
reaction energy: 22.8 ± 0.3 kcal/mol
barrier: 96.5 ± 0.4 kcal/mol

reactant: FN1C=CCCC1
product: F[C@@H]1[C@@H]2CCCN12
reaction energy: -25.5 ± 0.5 kcal/mol
barrier: 38.6 ± 2.1 kcal/mol

reactant: FN1C=CCCC1
product: C1=CCCN=C1.F
reaction energy: -33.2 ± 0.5 kcal/mol
barrier: 39.7 ± 0.5 kcal/mol

reactant: FN1C=CCCC1
product: FC1C=NCCC1
reaction energy: -43.4 ± 0.5 kcal/mol
barrier: 40.0 ± 0.6 kcal/mol

reactant: FN1C=CCCC1
product: C1=CN=CCC1.F
reaction energy: -33.3 ± 0.5 kcal/mol
barrier: 42.6 ± 0.5 kcal/mol

reactant: FN1C=CCCC1
product: FCN1C=CCC1
reaction energy: -37.6 ± 0.5 kcal/mol
barrier: 65.4 ± 0.5 kcal/mol

reactant: C=COC(/C=C/Br)CC
product: CC/C=C/C(Br)CC=O
reaction energy: -18.7 ± 0.6 kcal/mol
barrier: 30.2 ± 0.6 kcal/mol

reactant: C=COC(/C=C/Br)CC
product: C=C=O.CC/C=C/CBr
reaction energy: 3.0 ± 0.6 kcal/mol
barrier: 49.5 ± 0.6 kcal/mol

reactant: C=COC(/C=C/Br)CC
product: C/C=C\C=C\Br.CC=O
reaction energy: 2.4 ± 0.6 kcal/mol
barrier: 49.6 ± 0.6 kcal/mol

reactant: C=COC(/C=C/Br)CC
product: CC=O.CCC=C=CBr
reaction energy: 17.7 ± 0.6 kcal/mol
barrier: 56.1 ± 0.7 kcal/mol

reactant: C=COC(/C=C/Br)CC
product: C=C.C=CO/C=C\CBr
reaction energy: 24.5 ± 0.6 kcal/mol
barrier: 61.6 ± 0.6 kcal/mol

reactant: C=COC(/C=C/Br)CC
product: CCC1=CC(Br)CCO1
reaction energy: -29.9 ± 0.6 kcal/mol
barrier: 66.2 ± 0.6 kcal/mol

reactant: CC1SCNS1.S=C1OSS1
product: C[C@@H]1SCN([C@@]2(S)OSS2)S1
reaction energy: 4.4 ± 0.8 kcal/mol
barrier: 34.7 ± 0.8 kcal/mol

reactant: O=C(F)N[SiH2]O
product: N=C(F)O[SiH2]O
reaction energy: 10.2 ± 0.4 kcal/mol
barrier: 23.4 ± 0.4 kcal/mol

reactant: O=C(F)N[SiH2]O
product: F.O=C=N[SiH2]O
reaction energy: 9.0 ± 0.4 kcal/mol
barrier: 45.9 ± 0.4 kcal/mol

reactant: O=C(F)N[SiH2]O
product: O[SiH2]/N=C(/O)F
reaction energy: 19.9 ± 0.4 kcal/mol
barrier: 55.7 ± 0.4 kcal/mol

reactant: O=C(F)N[SiH2]O
product: O=C(F)[NH2+][SiH2][O-]
reaction energy: 50.8 ± 0.4 kcal/mol
barrier: 58.5 ± 0.5 kcal/mol

reactant: O=C(F)N[SiH2]O
product: O=[SiH]NC(=O)F.[H][H]
reaction energy: 51.6 ± 0.4 kcal/mol
barrier: 66.8 ± 0.4 kcal/mol

reactant: O=C(F)N[SiH2]O
product: O=C(F)/N=[SiH]\O.[H][H]
reaction energy: 53.5 ± 0.4 kcal/mol
barrier: 73.8 ± 0.4 kcal/mol

reactant: C=C1NC(SC)C1=C
product: C=C([NH-])C(=C)/C=[S+]/C
reaction energy: 28.0 ± 2.1 kcal/mol
barrier: 41.0 ± 2.1 kcal/mol